Calculated barriers for different R in [R]CC(=O)F with acetate (hydrogen transfer between molecules) (gas phase, no zero-point energy; relative to the pair in contact; products in contact; lowest routes found; ±0.03 eV)

R = methoxymethyl: CC(=O)[O-].COCCC(=O)F → CC(=O)O.COC/C=C(/[O-])F

| R | barrier (eV) | reaction energy (eV) |
|---|---|---|
| methoxymethyl | 0.63 | 0.52 |
| 2-furyl | 0.25 | 0.09 |
| dimethylphosphino | 0.48 | 0.42 |
| ethynyl | 0.08 | -0.30 |
| formyl | 0.15 | -0.25 |